Computed reactions, easiest found (gas phase, electronic energies; reactants and products apart)

From C#CC(N)CF.C#CC(O)F

| product | barrier (kcal/mol) | reaction energy (kcal/mol) | kind |
|---|---|---|---|
| NC(=C=C/C=C/C(O)F)CF | 28.0 ± 0.8 | -50.6 ± 0.8 | addition |
| C#C[C@@H](F)OC(=C)[C@H](N)CF | 50.0 ± 0.8 | -31.3 ± 0.8 | addition |
| C#C[C@@H](CF)N/C=C\[C@H](O)F | 75.2 ± 0.8 | -39.9 ± 0.8 | addition |

From OC/N=C(\Cl)OBr

| product | barrier (kcal/mol) | reaction energy (kcal/mol) | kind |
|---|---|---|---|
| O=C(Cl)N(Br)CO | 22.8 ± 2.1 | -27.5 ± 0.5 | [1,3] shift of a group |
| C=O.N=C(Cl)OBr | 53.7 ± 0.5 | 15.8 ± 0.5 | loss of formaldehyde |
| C=NC(O)(Cl)OBr | 61.5 ± 0.5 | 3.1 ± 0.5 | [1,3] shift of a group |